Calculated relative energies of isomers, kcal/mol (gas phase, electronic energies; best shapes found; ±0.6 kcal/mol)

CC(/C=C/O)NC=O  0
C[C@H]1C=C(O)[C@H](O)N1  4
C[C@H]1C=C(O)[C@@H](O)N1  6
CC(N)/C=C(/O)C=O  9
C/C(N)=C\C(O)=C/O  16

---

N=C/C(=C/OC(O)=S)NO  0
N=CC1(COC(=O)S)NO1  0
O=C1OCC2(CNS1)NO2  2
N=CC1(COC(O)=S)NO1  6